Calculated barriers (gas phase, electronic energies; relative to separate molecules; closed-shell steps only; from a machine-learned potential)

Reactions of O=C=C1BC1Cl
  O=C=C=CBCl   barrier 17.4 ± 0.4 kcal/mol
  O=C(Cl)C1=CB1   barrier 34.0 ± 0.4 kcal/mol
  BC(Cl)=C=C=O   barrier 48.2 ± 0.4 kcal/mol
  [O+]#CC#C[BH2-]Cl   barrier 48.2 ± 0.4 kcal/mol

Reactions of O=C(O)COc1ccccc1.c1ccoc1
  O=C(O)CO[C@@]12C=C[C@@H](C=C1)[C@H]1C=CO[C@H]12   barrier 43.4 ± 0.7 kcal/mol

Reactions of C=C=C1NNCC1O
  CC#CNNCC=O   barrier 45.4 ± 0.6 kcal/mol
  C=CC1=NNCC1O   barrier 55.1 ± 0.6 kcal/mol
  C=CC(=N)C(O)C=N   barrier 56.8 ± 2.1 kcal/mol
  C=C=C(N)C=O.C=N   barrier 57.8 ± 2.1 kcal/mol
  C=C=C1C=CNN1.O   barrier 73.7 ± 0.6 kcal/mol
  C=C=CNNCC=O   barrier 87.2 ± 0.6 kcal/mol

Reactions of C[C@]1(F)C=N[C@]2(S)C[C@H]12
  C[C@]1(F)C=[NH+][C@]2([S-])C[C@H]12   barrier 40.0 ± 0.6 kcal/mol
  C=C1C=N[C@]2(S)C[C@H]12.F   barrier 59.0 ± 0.6 kcal/mol
  CC1(F)C=NC(=S)CC1   barrier 59.2 ± 0.6 kcal/mol
  C[C@H]1C(=S)N=C[C@]1(C)F   barrier 62.6 ± 0.6 kcal/mol
  CC1N=C(S)CC=C1F   barrier 63.7 ± 0.7 kcal/mol
  CC1(F)C=CC(S)=NC1   barrier 63.9 ± 0.6 kcal/mol
  CC1CC(S)=NC=C1F   barrier 68.5 ± 0.6 kcal/mol
  C=C1C(C)=CN=C1S.F   barrier 77.2 ± 0.7 kcal/mol

Reactions of C=CO.N#CCCC(=O)O
  N=C(CC=O)CCC(=O)O   barrier 24.3 ± 0.7 kcal/mol
  N#CCCC(O)(O)CC=O   barrier 27.3 ± 0.7 kcal/mol
  O=CC/N=C/CCC(=O)O   barrier 46.6 ± 0.7 kcal/mol
  N#CCCC(=O)OCCO   barrier 46.8 ± 0.7 kcal/mol

Reactions of O=C(Cl)C(=O)OC1CC1
  O=C(Cl)OC1CC1.[C-]#[O+]   barrier 44.0 ± 0.6 kcal/mol
  O=CCCC(=O)C(=O)Cl   barrier 52.6 ± 0.6 kcal/mol
  C=CCOC(=O)C(=O)Cl   barrier 52.9 ± 0.6 kcal/mol
  C1=CC1.O=C(O)C(=O)Cl   barrier 63.0 ± 0.7 kcal/mol